Calculated start, saddle point and product (gas phase, no zero-point energy; from a machine-learned potential, ±0.5 kcal/mol)

C=C=C=CC=O → C#CC=C.[C-]#[O+] (loss of carbon monoxide)

Start (Å)
C 2.3 0.4 -1.1
C 1.1 0.4 -0.5
C 0.0 0.4 0.1
C -1.2 0.4 0.7
C -1.9 -0.9 0.8
O -3.0 -1.0 1.3
H 2.9 1.4 -1.2
H 2.7 -0.5 -1.5
H -1.6 1.3 1.1
H -1.4 -1.7 0.3

Saddle point (Å), 41.8 kcal/mol above the start
C 1.8 -0.2 -1.0
C 0.7 0.1 -0.3
C 0.0 1.2 0.3
C -1.1 0.9 0.8
C -1.5 -0.6 0.6
O -2.4 -1.2 1.0
H 2.6 0.6 -1.2
H 2.0 -1.2 -1.3
H -1.9 1.5 1.3
H -0.2 -0.8 -0.1

Product (Å), -5.6 kcal/mol from the start
C 1.9 0.1 -1.0
C 0.7 -0.2 -0.4
C -0.1 0.8 0.2
C -0.8 1.6 0.8
C -2.2 -1.8 0.7
O -3.2 -1.5 1.3
H 2.3 1.0 -1.0
H 2.5 -0.7 -1.5
H -1.4 2.3 1.3
H 0.3 -1.2 -0.4

Changing bonds at start, saddle and product (Å; atoms numbered as listed): C4-C5 1.47, 1.59, 3.67; C5-H10 1.10, 1.51, 2.90; C2-H10 3.45, 1.32, 1.08


O=C1N=CCCC1F → C=CF.C=CN=C=O (retro-[4+2] cycloaddition)

Start (Å)
O 0.6 2.3 1.5
C 0.6 1.1 1.0
N 0.1 0.0 1.8
C -0.5 -0.9 1.2
C -0.8 -0.9 -0.3
C -0.3 0.3 -1.1
C 1.0 0.8 -0.4
F 1.9 -0.2 -0.4
H -0.8 -1.7 1.8
H -0.3 -1.9 -0.7
H -1.9 -1.1 -0.4
H -1.0 1.1 -1.1
H -0.1 0.0 -2.1
H 1.4 1.7 -0.9

Saddle point (Å), 57.7 kcal/mol above the start
O 0.0 2.3 1.4
C 0.2 1.1 1.2
N 0.1 -0.0 1.7
C -0.4 -1.1 1.1
C -1.3 -0.9 0.0
C 0.1 0.2 -1.3
C 1.1 0.8 -0.5
F 2.2 -0.0 -0.2
H 0.0 -2.0 1.3
H -1.6 -1.8 -0.6
H -1.9 -0.0 -0.0
H -0.6 0.9 -1.8
H 0.3 -0.7 -1.8
H 1.4 1.8 -0.6

Product (Å), +26.8 kcal/mol from the start
O -0.1 2.2 1.6
C -0.1 1.0 1.7
N -0.0 -0.2 1.8
C -0.6 -1.3 1.2
C -1.6 -1.3 0.4
C 0.6 0.6 -1.8
C 1.5 1.1 -1.1
F 2.5 0.3 -0.6
H -0.2 -2.2 1.6
H -2.0 -2.2 0.0
H -2.1 -0.4 0.0
H -0.2 1.3 -2.2
H 0.5 -0.4 -2.1
H 1.6 2.1 -0.7

Changing bonds at start, saddle and product (Å; atoms numbered as listed): C2-C7 1.52, 2.03, 3.19; C5-C6 1.53, 2.22, 3.66